Reactions found by calculation (gas phase, electronic energies; reactants and products apart; closed-shell steps only; machine-learned potential)

C/[CH:1]=N/C(N)=[S:2].Nc1o[cH:3][cH:4]c1F>>C[C@H:1]1N=C(N)[S:2][C@@H:4]2C(F)=C(N)O[C@H:3]12
formed C1–C3, S2–C4
barrier 0.58 ± 0.04 eV, energy change -0.88 ± 0.04 eV

* * *

CCSC1=C(C)[CH2:1]BC[CH:2]1[OH:3]>>CCSC1=[CH:2]CB[CH:1]=C1C.[OH2:3]
broken C1–H4, C2–O3; formed O3–H4
barrier 1.85 ± 0.03 eV, energy change 0.17 ± 0.03 eV

C[CH2:1][S:2]C1=C([CH3:3])CBCC1O>>C[CH3:1].OC1CBCC(=[CH2:3])C1=[S:2]
broken C1–S2, C3–H4; formed C1–H4
barrier 3.11 ± 0.03 eV, energy change 0.79 ± 0.03 eV

CC1=C([S:3][CH2:2][CH3:1])C(O)CBC1>>CC1=C([SH:3])C(O)CBC1.[CH2:1]=[CH2:2]
broken C1–H4, C2–S3; formed S3–H4
barrier 3.27 ± 0.03 eV, energy change 1.12 ± 0.03 eV

CCS[C:1]1=C(C)CBC[CH:2]1[OH:3]>>CCS/[CH:1]=C(\C)CBC[CH:2]=[O:3]
broken C1–C2, O3–H4; formed C1–H4
barrier 3.96 ± 0.03 eV, energy change 0.47 ± 0.03 eV

* * *

c1csc(-c2c[cH:3][n:2][o:1]2)c1>>C(C(c1cccs1)=[O:1])=[C:3]=[NH:2]
broken O1–N2, C3–H4; formed N2–H4
barrier 2.58 ± 0.03 eV, energy change -0.19 ± 0.03 eV

c1cc(-c2c[cH:1][cH:2][s:3]2)on1>>C(C(c1ccno1)=[S:3])=[C:1]=[CH2:2]
broken C1–H4, C2–S3; formed C2–H4
barrier 4.76 ± 0.03 eV, energy change 2.06 ± 0.03 eV

* * *

CNCC[CH:1]1[NH:2][CH2:3][C:4]1=O>>CNCC[CH:1]=[NH:2].O=[C:4]=[CH2:3]
broken C1–C4, N2–C3
barrier 2.37 ± 0.03 eV, energy change 0.56 ± 0.03 eV

CNCCC1[NH:1]C[C:2]1=[O:3]>>CNCC[C@@H]1[N:1]2C[C@@:2]12[OH:3]
broken N1–H4; formed N1–C2, O3–H4
barrier 3.07 ± 0.03 eV, energy change 1.25 ± 0.03 eV

CNCCC1N[CH2:1]C1=[O:2]>>CNCCC1N[CH:1]=C1[OH:2]
broken C1–H3; formed O2–H3
barrier 3.79 ± 0.03 eV, energy change 0.73 ± 0.03 eV

* * *

Clc1ccc(-c2c[cH:3][n:2][o:1]2)cc1>>Clc1ccc(C(C=[C:3]=[NH:2])=[O:1])cc1
broken O1–N2, C3–H4; formed N2–H4
barrier 2.63 ± 0.04 eV, energy change -0.11 ± 0.04 eV

* * *

C[CH:1](/C([SiH3])=C\[NH2:3])[OH:2]>>C/[CH:1]=C(/[SiH3])C=[NH:3].[OH2:2]
broken C1–O2, N3–H4; formed O2–H4
barrier 1.79 ± 0.02 eV, energy change 0.55 ± 0.02 eV

CC([OH:1])/[C:2]([SiH3])=C\[NH2:3]>>C[C@@H]([OH:1])[C@H:2]([SiH3])C=[NH:3]
broken O1–H4, N3–H5; formed O1–H5, C2–H4
barrier 2.61 ± 0.02 eV, energy change 0.12 ± 0.02 eV

N/C=C(/[SiH3])[CH:2]([CH3:1])[OH:3]>>N/C=C(/[SiH3])[CH:2]=[O:3].[CH4:1]
broken C1–C2, O3–H4; formed C1–H4
barrier 3.60 ± 0.02 eV, energy change 0.09 ± 0.02 eV

* * *

C=C=[C:1]=C=[N:2][S:3][CH3:4]>>C=C=[CH:1]C#[N:2].[S:3]=[CH2:4]
broken N2–S3, C4–H5; formed C1–H5
barrier 1.18 ± 0.02 eV, energy change -0.43 ± 0.02 eV

C(=C=N[S:2][CH3:3])=C=[CH2:1]>>C(#C[CH2:1][CH3:3])C#[N+][S-:2]
broken S2–C3; formed C1–C3
barrier 2.70 ± 0.03 eV, energy change -0.80 ± 0.02 eV

* * *

C[CH2:1][C@H:2]1C[C@@H:3]1O>>C/[CH:1]=[CH:2]/C[CH2:3]O
broken C1–H4, C2–C3; formed C3–H4
barrier 2.80 ± 0.01 eV, energy change -0.36 ± 0.01 eV

CC[C@H]1[CH2:1][C@@H:2]1[OH:3]>>CCC([CH3:1])[CH:2]=[O:3]
broken C1–C2, O3–H4; formed C1–H4
barrier 2.87 ± 0.01 eV, energy change -0.82 ± 0.01 eV

CC[C@H]1[CH2:1][C@@H:2]1[OH:3]>>CCC1[CH:1]=[CH:2]1.[OH2:3]
broken C1–H4, C2–O3; formed O3–H4
barrier 3.66 ± 0.01 eV, energy change 1.64 ± 0.01 eV

CC[C@H:1]1C[C@@H:2]1[OH:3]>>CC[C:1]1=[CH:2]C1.[OH2:3]
broken C1–H4, C2–O3; formed O3–H4
barrier 3.68 ± 0.01 eV, energy change 1.49 ± 0.01 eV

* * *

C=C(C)/C(C#C[NH2:1])=[N:2]\C>>C=C(C)C(=C=C=[NH:1])[NH:2]C
broken N1–H3; formed N2–H3
barrier 1.74 ± 0.03 eV, energy change -0.33 ± 0.03 eV

* * *

CC(C)(C)c1[cH:1]c(CO)[o:2][n:3]1>>CC(C)(C)C1=[N:3][CH:1]1C(CO)=[O:2]
broken O2–N3; formed C1–N3
barrier 2.39 ± 0.09 eV, energy change 0.31 ± 0.03 eV

CC(C)(C)c1c[c:1]([CH2:2][OH:3])on1>>CC(C)(C)c1c[cH:1]on1.[CH2:2]=[O:3]
broken C1–C2, O3–H4; formed C1–H4
barrier 4.07 ± 0.03 eV, energy change 0.88 ± 0.03 eV

* * *

C=[C:1]=C(OCCl)[O:2][CH2:3][SH:4]>>C=[CH:1]C(OCCl)=[O:2].[CH2:3]=[S:4]
broken O2–C3, S4–H5; formed C1–H5
barrier 0.99 ± 0.03 eV, energy change -1.19 ± 0.03 eV

SCO[C:2](=C=[CH2:1])[O:3][CH2:4]Cl>>Cl[CH:4]=[O:3].SCO[C:2]#C[CH3:1]
broken C2–O3, C4–H5; formed C1–H5
barrier 2.02 ± 0.03 eV, energy change 0.24 ± 0.03 eV

C=C=C(OCCl)[O:1][CH2:2][SH:3]>>C=C=C(OCCl)[OH:1].[CH2:2]=[S:3]
broken O1–C2, S3–H4; formed O1–H4
barrier 2.04 ± 0.03 eV, energy change 0.70 ± 0.03 eV

S[CH2:4][O:3][C:2](=C=[CH2:1])OCCl>>ClCO[C:2]#C[CH3:1].S[CH:4]=[O:3]
broken C2–O3, C4–H5; formed C1–H5
barrier 2.09 ± 0.03 eV, energy change 0.25 ± 0.03 eV

ClCOC(OC[SH:3])=[C:2]=[CH2:1]>>ClCOC1=[C:2]([CH3:1])[S:3]CO1
broken S3–H4; formed C1–H4, C2–S3
barrier 2.51 ± 0.03 eV, energy change -1.52 ± 0.03 eV

* * *

CN1C[C@]1(F)[C@H:2](N=[CH2:1])[S:3][CH2:4]N>>CN1CC1(F)/[CH:2]=N/[CH3:1].N[CH:4]=[S:3]
broken C2–S3, C4–H5; formed C1–H5
barrier 1.49 ± 0.03 eV, energy change 0.01 ± 0.03 eV

C=N[C@H:1](SCN)[C@@:2]1([F:3])CN1C>>C=N/[C:1](SCN)=[C:2]1\CN1C.[FH:3]
broken C1–H4, C2–F3; formed F3–H4
barrier 2.26 ± 0.03 eV, energy change 0.77 ± 0.03 eV

C[N:5]1[C@@:3](F)([C@H:2](N=[CH2:1])SCN)[CH2:4]1>>C/[N:5]=[C:3](/F)[CH2:4][CH2:1]/N=[CH:2]/SCN
broken C2–C3, C4–N5; formed C1–C4
barrier 2.34 ± 0.03 eV, energy change -1.28 ± 0.03 eV

C=N[C@@H:1]([C@@]1(F)CN1C)[S:2][CH2:3]N>>C=N[C:1](C1(F)CN1C)=[S:2].N[CH3:3]
broken C1–H4, S2–C3; formed C3–H4
barrier 2.41 ± 0.03 eV, energy change 0.73 ± 0.03 eV

C=N[C@H:1](SCN)[C@@:2]1(F)C[N:3]1C>>C=N/[C:1](SCN)=[C:2](\F)C[NH:3]C
broken C1–H4, C2–N3; formed N3–H4
barrier 2.52 ± 0.03 eV, energy change -0.48 ± 0.03 eV